Calculated reactions, lowest barriers found (electronic energies, gas phase; reactants and products apart; closed-shell steps only)

product, barrier, reaction energy (kcal/mol)

Cc1[nH]cnc1Br.NCC(N)=C=O
CC1=NC=N[C@]1(Br)C(=O)[C@@H](N)CN	33 ± 1	-20 ± 1  (addition)
Cc1c(Br)ncn1/C(O)=C(/N)CN	36 ± 1	-26 ± 1  (addition)
C[C@H]1NC=N[C@]1(Br)C(=O)C(=N)CN	44 ± 1	-18 ± 1  (addition)
CC1(NCC(N)=C=O)NCN=C1Br	66 ± 1	6 ± 1  (addition)

CC/C(=N/S)OC
CC/C([O-])=N/[SH+]C	54 ± 1	4 ± 1  ([1,4] shift of a group)

C=NN1C(=C)COC1=C
C#N.C=C1COC(C)=N1	28 ± 1	-32 ± 1  (loss of hydrogen cyanide)
C#N.C=C1N=C(C)CO1	31 ± 1	-27 ± 1  (loss of hydrogen cyanide)
C#CCOC(=C)/N=N/C	68 ± 1	35 ± 1
C=C1OC=C2CCNN12	72 ± 1	-5 ± 1

O=C1COC2([BH2-][OH+]2)O1
BC(=O)OC(=O)CO	40 ± 1	3 ± 1

CCCC#CNC1CCS1
CCCC#C/N=C/CCS	39 ± 1	-1 ± 1
CCC[C@H]1[C]N[C@H]2SC[C@H]21	56 ± 1	-3 ± 1
C1C[C-]2C(C1)NC1CC[S+]21	78 ± 2	11 ± 1

CC(C)=CPO.CC(S)SN
CC(C)[C@H](NS[C@@H](C)S)PO	64 ± 1	-16 ± 1  (addition)
CC(C)[C@H](NS[C@H](C)S)PO	65 ± 1	-14 ± 1  (addition)

Brc1ccoc1.C=C1NCPS1
Br[C@H]1C=CO[C@@H]1CC1=NCPS1	27 ± 1	-26 ± 1  (addition)
BrC1=COCC1CC1=NCPS1	30 ± 1	-21 ± 1  (addition)
BrC1(CC2=NCPS2)C=COC1	34 ± 1	-25 ± 1  (addition)

C#CO[SiH2]C
C[SiH2]C=C=O	38 ± 1	-17 ± 1  ([1,3] shift of a group)
C=C=O.C=[SiH2]	58 ± 1	44 ± 1  (loss of ketene)

O1[C@H]2S[C@@H]12
O=CC=S	4 ± 1	-50 ± 1

CC(=O)P(C)O.CC1=NNCC1
CC1=NN(C(C)(O)P(C)O)CC1	33 ± 1	-12 ± 1  (addition)
CC1=NN(P(C)O)CC1.CC=O	70 ± 1	-8 ± 1
CCN/N=C(/C)OP(C)C(C)=O	78 ± 1	4 ± 1

CC1(C#N)SSC(N)=C1NN
CC1(C#N)SSC(=N)C1=N.N	28 ± 1	-18 ± 1  (loss of ammonia)
CC12SSC(N)=C1NNC2=N	65 ± 1	-4 ± 1

C[SiH2][C@]1(C)C(=S)C[C@@H]1F
CC1=CCC1=S.C[SiH2]F	36 ± 1	-18 ± 1
C=C=S.C[SiH2]/C(C)=C\F	53 ± 2	30 ± 1  (retro-[2+2] cycloaddition)
C[SiH2][C@]1(C)C(S)=C[C@@H]1F	61 ± 1	9 ± 1
C[SiH2]C1(C)C=CC1=S.F	62 ± 1	18 ± 1  (loss of hydrogen fluoride)
C=C([SiH2]C)C(F)CC=S	67 ± 1	7 ± 1